Computed reactions and their energies (gas phase, electronic energies; products apart; closed-shell steps only; machine-learned potential, ±0.7 kcal/mol)

Start: N#CC(O)/C=C/C(=O)CN

| product | reaction energy (kcal/mol) | kind |
|---|---|---|
| N#CC(O)C=C=C(O)CN | 25 | [1,3] hydrogen shift |
| N#CC(=O)CCC(=O)CN | -13 |  |
| N#CC=C=CC(=O)CN.O | 20 | loss of water |